Calculated relative energies of isomers, kcal/mol (gas phase, electronic energies; best shapes found; machine-learned potential, ±0.5 kcal/mol)

| isomer | energy |
|---|---|
| C[C@H](C=O)[C@]1(C)CCC(=O)C1 | 0 |
| C[C@@H]1CO[C@H]2C(=O)CC[C@@]12C | 2 |
| C[C@@H]1CO[C@H]2C(O)=CC[C@@]12C | 8 |
| C=C1CCC(=O)COCC1C | 19 |
| C=C[C@]1(C)CCC(=O)[C@@H]1OC | 21 |

| isomer | energy |
|---|---|
| N=CC(O)ON | 0 |
| N/C=C(/O)ON | 5 |
| NO[C@@H]1O[C@H]1N | 14 |